Calculated reactions, lowest barriers found (gas phase, electronic energies; reactants and products apart; from a machine-learned potential)

reactant: C=CC(=C)C.CC(=O)Nc1ccco1
product: CC(=O)/N=C1\C=CC(CC=C(C)C)O1
reaction energy: -16.6 ± 1.0 kcal/mol
barrier: 32.9 ± 1.0 kcal/mol

reactant: C=CC(=C)C.CC(=O)Nc1ccco1
product: CC(=O)/N=C1/OC=CC1CC=C(C)C
reaction energy: -11.2 ± 1.0 kcal/mol
barrier: 47.3 ± 1.1 kcal/mol

---

reactant: [SiH4].c1ccoc1
product: [SiH3]C1C=CCO1
reaction energy: -4.9 ± 0.4 kcal/mol
barrier: 39.0 ± 0.4 kcal/mol

reactant: [SiH4].c1ccoc1
product: [SiH3]C1CC=CO1
reaction energy: -7.9 ± 0.4 kcal/mol
barrier: 59.2 ± 0.4 kcal/mol

reactant: [SiH4].c1ccoc1
product: O=C/C=C\C[SiH3]
reaction energy: -14.0 ± 0.4 kcal/mol
barrier: 68.7 ± 0.5 kcal/mol

reactant: [SiH4].c1ccoc1
product: [SiH3]C1C=COC1
reaction energy: -9.8 ± 0.4 kcal/mol
barrier: 69.0 ± 0.4 kcal/mol

reactant: [SiH4].c1ccoc1
product: [H][H].[SiH3]c1ccco1
reaction energy: 3.3 ± 0.4 kcal/mol
barrier: 76.0 ± 0.4 kcal/mol